Calculated barriers (electronic energies, gas phase; relative to separate molecules; machine-learned potential, ±0.7 kcal/mol)

# C=C(C)OC(CF)C(=C)C
- CC(=O)CC/C(C)=C/CF: barrier 30.9 kcal/mol  ([3,3] sigmatropic shift)
- CC(=O)CC/C(C)=C\CF: barrier 37.5 kcal/mol  ([3,3] sigmatropic shift)
- C=C(C)/C=C\F.CC(C)=O: barrier 53.5 kcal/mol  (loss of acetone)
- C=C(C)/C=C/F.C=C(C)O: barrier 68.4 kcal/mol
- C=C(C)C(O)CF.C=C=C: barrier 84.9 kcal/mol
- CC1=CC(C)(C)OC1CF: barrier 89.9 kcal/mol

# CC(=O)OCN.OCC1=C(S)C1
- C[C@@](O)(OCN)[C@]1(CO)CC1=S: barrier 28.2 kcal/mol  (addition)
- CC(O)(OCN)OCC1=C(S)C1: barrier 41.1 kcal/mol  (addition)